Calculated relative energies of isomers, kcal/mol (gas phase, electronic energies; best shapes found; from a machine-learned potential, ±0.7 kcal/mol)

isomer,energy
CC1=C(SN)C=C(Cl)C1C,0.0
CC1=CC(Cl)=CC1(C)SN,0.4
CC1(C)C=C(Cl)C=C1SN,0.5
CC1(C)CC(Cl)=CC12NS2,7.5
C[C@]12C[C@H]1C(Cl)=C[C@@H]2SN,12.0